Calculated barriers (gas phase, electronic energies; relative to separate molecules; closed-shell steps only)

reaction, barrier (kcal/mol)
Br.C=C/C=C/C=C>>C=C/C=C/C(C)Br,26.5 ± 0.7
Br.C=C/C=C/C=C>>C=CC/C=C\CBr,28.1 ± 0.5
Br.C=C/C=C/C=C>>C=CC(Br)/C=C/C,29.6 ± 2.1
Br.C=C/C=C/C=C>>C=CCC(Br)C=C,35.9 ± 0.6
Br.C=C/C=C/C=C>>C=CC/C=C/CBr,37.9 ± 0.5
Br.C=C/C=C/C=C>>C=C/C=C/CCBr,39.5 ± 0.5
C/C(=C\CN)B(O)O>>C=CC(=C)B(O)O.N,56.3 ± 0.6
C/C(=C\CN)B(O)O>>C=CC(C)(N)B(O)O,72.5 ± 2.1
C/C(=C\CN)B(O)O>>C[C@H](B(O)O)[C@@H]1CN1,74.6 ± 0.6
C/C(=C\CN)B(O)O>>CC(/C=C/N)B(O)O,82.9 ± 0.6